Easiest reactions found, calculated (gas phase, electronic energies; reactants and products apart; machine-learned potential)

reaction, barrier, reaction energy (kcal/mol)
C/C(S)=C/N(C)C -> C[C@@H]1S[C@H]1N(C)C | 40.9 ± 0.5 | -3.3 ± 0.5
C/C(S)=C/N(C)C -> C.C/N=C\C(C)=S | 73.3 ± 0.5 | 12.9 ± 0.5
C/C(S)=C/N(C)C -> C=C=CN(C)C.S | 87.8 ± 0.5 | 35.9 ± 0.5
FB(F)F.FC(F)(F)C1CS1 -> FCC(SB(F)F)C(F)(F)F | 47.9 ± 0.8 | 11.8 ± 0.8
FB(F)F.FC(F)(F)C1CS1 -> FB(F)SCC(F)C(F)(F)F | 52.1 ± 0.8 | 11.7 ± 0.8
FB(F)F.FC(F)(F)C1CS1 -> F[B-](F)(F)C1[SH+]C1C(F)(F)F | 52.2 ± 0.8 | 26.3 ± 0.8
FB(F)F.FC(F)(F)C1CS1 -> F[B-](F)(F)C1(C(F)(F)F)C[SH+]1 | 53.5 ± 0.8 | 25.4 ± 0.8
CC1=C(O)PN(C)C1 -> CN1C[C@@]2(C)[C@@H](O)P12 | 52.1 ± 2.1 | 14.5 ± 0.6
CC1=C(O)PN(C)C1 -> CC1=C(O)[P-][NH+](C)C1 | 53.2 ± 0.6 | 20.9 ± 0.6
CC1=C(O)PN(C)C1 -> C=C(C)C(O)=[PH]=NC | 58.4 ± 0.6 | 46.3 ± 0.6
CC1=C(O)PN(C)C1 -> CC1CN(C)PC1=O | 68.6 ± 0.6 | -10.3 ± 0.6
CC1=C(O)PN(C)C1 -> CC(=C=O)CN(C)P | 77.1 ± 0.6 | 15.1 ± 0.6
CC1=C(O)PN(C)C1 -> CC1=C([OH2+])[P-]N(C)C1 | 86.8 ± 0.6 | 81.1 ± 0.6
C=C(N)N(C)O.[SiH3]C1C=CC1 -> CN(O)C(=N)C[C@H]1C[C@H]([SiH3])C1 | 29.4 ± 0.8 | -38.1 ± 0.8
C=C(N)N(C)O.[SiH3]C1C=CC1 -> CN(O)[C@@H](N)C[C@@H]1C=C[C@H]1[SiH3] | 34.8 ± 0.8 | -21.8 ± 0.8
C=C(N)N(C)O.[SiH3]C1C=CC1 -> CC(=N)N(C)O.[SiH3]C1C=CC1 | 71.0 ± 0.8 | -11.4 ± 0.8
N#Cc1ccc(C2CS2)cc1.O=[O+][O-] -> N#CC1=C[C@@H]2OOO[C@]2([C@H]2CS2)C=C1 | 12.6 ± 1.0 | -20.8 ± 1.0
N#Cc1ccc(C2CS2)cc1.O=[O+][O-] -> N#Cc1ccc(C2CS2)c(OOO)c1 | 35.9 ± 2.2 | -43.1 ± 1.0
C1=CCC=C1.FC1CS1 -> F[C@@H]1C[C@@H]2C=C[C@@H](C2)S1 | 43.4 ± 0.6 | -36.3 ± 0.6
C1=CCC=C1.FC1CS1 -> F[C@@H]1C[C@H]2C=C[C@H](C2)S1 | 43.6 ± 0.6 | -35.3 ± 0.6
C1=CCC=C1.FC1CS1 -> F[C@@H]1CS[C@@H]2C=C[C@H]1C2 | 49.0 ± 0.7 | -39.6 ± 0.6
C1=CCC=C1.FC1CS1 -> F[C@@]1([C@H]2C=CCC2)CS1 | 49.9 ± 0.7 | -23.6 ± 0.6
C1=CCC=C1.FC1CS1 -> F[C@@H]1S[C@H]1[C@H]1C=CCC1 | 51.1 ± 0.6 | -22.1 ± 0.6
C1=CCC=C1.FC1CS1 -> F[C@@H]1S[C@H]1[C@@H]1C=CCC1 | 52.4 ± 0.6 | -22.1 ± 0.6
C1=CCC=C1.FC1CS1 -> F[C@@H]1S[C@@H]1[C@H]1C=CCC1 | 58.5 ± 0.6 | -22.0 ± 0.6
C1=CCC=C1.FC1CS1 -> F[C@@H]1SC[C@@H]2C=C[C@H]1C2 | 75.8 ± 0.6 | -34.0 ± 0.6
C/C(O)=C(/O)F.NC1COOC1 -> CC(O)C(=O)F.NC1COOC1 | 12.4 ± 0.9 | -22.8 ± 0.8
C/C(O)=C(/O)F.NC1COOC1 -> CC(O)=C=O.F.NC1COOC1 | 14.1 ± 0.9 | 18.2 ± 0.8
CC(C)(C=O)OCCl -> CC(C)=CO.O=CCl | 53.3 ± 0.6 | 9.8 ± 0.6
CC(C)(C=O)OCCl -> C=C(C)C=O.OCCl | 65.2 ± 0.6 | 13.5 ± 0.6
CC(C)(C=O)OCCl -> C=O.CC(C)(Cl)C=O | 65.5 ± 0.6 | 12.1 ± 0.6
CC(C)(C=O)OCCl -> CC(C)=C=O.OCCl | 81.0 ± 0.6 | 17.8 ± 0.6
CC(C)(C=O)OCCl -> C=C(C)OCCl.C=O | 81.3 ± 0.6 | 30.5 ± 0.6
CC(C)(C=O)OCCl -> CC(C)C(=O)OCCl | 91.1 ± 0.6 | -19.8 ± 0.6